Computed reactions, easiest found (electronic energies, gas phase; reactants and products apart; closed-shell steps only; machine-learned potential)

reaction, barrier, reaction energy (kJ/mol)
CS[C@]12C[C@H]1C(C)=C2C>>CSC1=C(C)C(C)=CC1,103 ± 9,-184 ± 3
CS[C@]12C[C@H]1C(C)=C2C>>C=C1C(SC)=C(C)C1C,255 ± 9,-74 ± 3
CS[C@]12C[C@H]1C(C)=C2C>>C=C1CCC(SC)=C1C,261 ± 3,-180 ± 3
CS[C@]12C[C@H]1C(C)=C2C>>C=C1C(C)=CC1(C)SC,281 ± 9,-68 ± 3
C=C(F)C(C)(C)CO>>C=O.CC(C)=C(C)F,179 ± 2,75 ± 2
C=C(F)C(C)(C)CO>>C#CC(C)(C)CO.F,310 ± 2,112 ± 2
C=C(F)C(C)(C)CO>>C[C@]1(CO)C[C@@]1(C)F,358 ± 9,30 ± 2
C=C(F)C(C)(C)CO>>CC1(C)COCC1F,369 ± 3,-30 ± 2
C=C(F)C(C)(C)CO>>C=C(F)C(C)C.C=O,395 ± 3,85 ± 2
CC=C=C=C=O.CNC(N)=S>>CN[C@]1(N)SC(=O)C#C[C@@H]1C,122 ± 3,46 ± 3
C=C=NC(N)(N)CO>>CC#N.N=C(N)CO,78 ± 2,-78 ± 2
C=C=NC(N)(N)CO>>C=C1[N-]C(N)(CO)[NH2+]1,157 ± 2,109 ± 2
C/C=C1/CCC1C(C)=S>>C=C[C@]12CC[C@H]1[C@]2(C)S,153 ± 3,53 ± 3
C/C=C1/CCC1C(C)=S>>CC(=S)[C@]12CC[C@H]1[C@@H]2C,243 ± 3,21 ± 3
C/C=C1/CCC1C(C)=S>>C=C1S[C@H](C)[C@H]2CC[C@H]12,259 ± 9,-3 ± 3
C=C1C=C(O)[BH-]1[S+](O)CC>>C=C1[BH-]=S(=[OH+])(CC)C(O)=C1,114 ± 3,91 ± 3
C=C1C=C(O)[BH-]1[S+](O)CC>>C=C1C=C(O)[BH-]1/[S+]=C\C.O,253 ± 3,37 ± 3
C=C1C=C(O)[BH-]1[S+](O)CC>>C=C([BH2-][S+](O)CC)C=C=O,255 ± 3,-34 ± 3
C=C1C=C(O)[BH-]1[S+](O)CC>>C=C(O)/C=C(/O)BSCC,259 ± 9,-178 ± 3
C=C1C=C(O)[BH-]1[S+](O)CC>>C=C1CC(=O)[BH-]1[S+](O)CC,276 ± 3,-31 ± 3
C=C1C=C(O)[BH-]1[S+](O)CC>>CC[S+](O)[BH-]1C(=O)C=C1C,303 ± 3,-71 ± 3
C=C(S)SC>>C=C([S-])[SH+]C,163 ± 1,137 ± 1
C=C(S)SC>>CSC(C)=S,200 ± 2,-52 ± 1
C=C(S)SC>>C.S=C1CS1,318 ± 8,72 ± 2
C=C(S)SC>>CCC(=S)S,319 ± 9,-40 ± 1
C=C(S)SC>>C=[C-][SH+]SC,360 ± 9,246 ± 2
C=C(C)C(N)(N)F>>C=C(C)C(=N)N.F,116 ± 2,29 ± 2
C=C(C)C(N)(N)F>>CC1(C)NC1(N)F,304 ± 2,53 ± 2
C=C(C)C(N)(N)F>>C[C@]1(N)C[C@@]1(N)F,369 ± 2,66 ± 2
C=C(C)C(N)(N)F>>C=CC.N=C(N)F,401 ± 2,59 ± 2
C=CC1(C)CCCC(Cl)=N1>>C#C.CC1=NC(Cl)CCC1,307 ± 3,170 ± 3
C=CC1(C)CCCC(Cl)=N1>>C.C=CC1=NC(Cl)=CCC1,313 ± 3,80 ± 3
C=CC1(C)CCCC(Cl)=N1>>C[C@H]1[C@@H]2CC(Cl)=N[C@@]1(C)C2,429 ± 3,14 ± 3
C=CC1(C)CCCC(Cl)=N1>>C=C/C(C)=N\C(Cl)=C/CC,448 ± 3,82 ± 3
C=CC1(C)CCCC(Cl)=N1>>C=C/C(C)=N/C(Cl)=C\CC,458 ± 3,81 ± 3
CC1=CCC1C.FCC#CCl>>C[C@H]1[C@H](C(Cl)=C=CF)C[C@H]1C,113 ± 3,-147 ± 3
CC1=CCC1C.FCC#CCl>>C=C1[C@H](C)C[C@H]1/C(Cl)=C/CF,120 ± 3,-207 ± 3
CC1=CCC1C.FCC#CCl>>C[C@H]1CC[C@]1(C)C(Cl)=C=CF,124 ± 3,-150 ± 3
CC1=CCC1C.FCC#CCl>>C[C@H]1CC[C@@]1(C)C(Cl)=C=CF,130 ± 3,-148 ± 3
CC1=CCC1C.FCC#CCl>>C=C1[C@H](C)C[C@H]1/C(=C/Cl)CF,132 ± 3,-198 ± 3
CC(O)C(=N)OC=N>>CC(O)C#N.NC=O,99 ± 2,-16 ± 2
CC(O)C(=N)OC=N>>CC(O)C(=O)NC=N,173 ± 2,-80 ± 2
CC(O)C(=N)OC=N>>C=CC(=N)OC=N.O,313 ± 2,65 ± 2
CC(C)N=C=N.O=CON=S>>CC(C)=NC(=N)N(S)OC=O,64 ± 4,-106 ± 3
CC(C)N=C=N.O=CON=S>>CC(C)N(C#N)C(O)ON=S,113 ± 3,-53 ± 3
CC(C)N=C=N.O=CON=S>>CC(C)=NC(=N)OCON=S,167 ± 3,-46 ± 3